Computed reactant, transition state and product (gas phase, electronic energies; from a machine-learned potential, ±0.4 kcal/mol)

[BH3-]C(C)(S)C#[O+] → CC1(C=O)[BH2-][SH+]1

13
reactant, positions in Å
C -0.18 -0.23 0.37
C 0.86 -1.32 0.16
C -1.47 -0.50 -0.02
O -2.52 -0.65 -0.41
S -0.26 0.51 2.01
H 1.83 -0.85 0.22
H 0.74 -1.77 -0.82
H 0.79 -2.10 0.93
H 0.03 1.75 1.59
B 0.00 1.04 -0.87
H 1.10 1.43 -0.55
H -0.88 1.84 -0.69
H -0.05 0.46 -1.92

13
transition state, 8.5 kcal/mol above the reactant
C -0.02 -0.16 0.34
C 0.78 -1.43 0.15
C -1.36 -0.15 -0.12
O -2.41 -0.58 -0.36
S -0.03 0.54 2.00
H 1.84 -1.19 0.27
H 0.63 -1.83 -0.85
H 0.52 -2.19 0.88
H 0.67 1.64 1.71
B -0.03 1.04 -0.84
H 0.50 2.05 -0.49
H -1.28 1.31 -0.77
H 0.17 0.59 -1.93

13
product, -27.8 kcal/mol relative to the reactant
C -0.02 -0.10 -0.02
C 0.34 -1.56 -0.06
C -1.48 0.20 -0.13
O -2.30 -0.62 -0.45
S 0.70 0.75 1.47
H 1.41 -1.69 0.08
H 0.07 -1.95 -1.03
H -0.20 -2.13 0.70
H -0.26 1.67 1.64
B 0.94 1.02 -0.55
H 0.49 2.08 -0.86
H -1.76 1.25 0.06
H 2.05 0.70 -0.84

Changing bonds at start, saddle and product (Å; atoms numbered as listed): B10–H12 1.21, 1.28, 2.78; C3–H12 2.50, 1.60, 1.11; S5–B10 2.94, 2.89, 2.06


C=C(C)C(=C)C(C)CO → C=C(C)/C(C)=C/C.C=O (loss of formaldehyde)

23
reactant, positions in Å
C -2.24 -0.72 -1.16
C -1.45 -0.63 -0.08
C -1.49 -1.68 1.00
C -0.50 0.50 0.08
C -0.90 1.75 -0.16
C 0.92 0.14 0.47
C 1.79 1.34 0.84
C 1.56 -0.67 -0.66
O 1.67 0.08 -1.86
H -2.95 -1.52 -1.27
H -2.19 0.02 -1.95
H -2.31 -2.37 0.83
H -1.61 -1.22 1.98
H -0.56 -2.26 1.03
H -1.92 1.96 -0.43
H -0.22 2.59 -0.06
H 0.87 -0.52 1.34
H 2.77 0.99 1.17
H 1.34 1.92 1.64
H 1.95 1.98 -0.03
H 2.57 -0.95 -0.38
H 0.98 -1.58 -0.83
H 0.80 0.42 -2.07

23
transition state, 43.0 kcal/mol above the reactant
C -2.34 -0.75 -0.96
C -1.46 -0.67 0.04
C -1.44 -1.70 1.13
C -0.45 0.41 0.09
C -0.53 1.55 -0.75
C 0.82 0.12 0.62
C 1.77 1.24 1.00
C 1.54 -0.51 -0.98
O 1.42 0.36 -1.93
H -3.07 -1.55 -0.99
H -2.35 -0.05 -1.78
H -2.33 -2.34 1.06
H -1.43 -1.24 2.11
H -0.57 -2.35 1.06
H -1.49 1.76 -1.22
H -0.02 2.44 -0.40
H 0.89 -0.75 1.26
H 2.68 0.83 1.44
H 1.32 1.91 1.73
H 2.06 1.82 0.12
H 2.54 -0.61 -0.55
H 1.02 -1.47 -1.10
H 0.31 1.11 -1.58

23
product, 13.2 kcal/mol relative to the reactant
C -2.25 -0.75 -0.95
C -1.35 -0.70 0.04
C -1.27 -1.83 1.03
C -0.41 0.43 0.16
C -0.56 1.57 -0.80
C 0.57 0.41 1.10
C 1.62 1.45 1.32
C 1.77 -0.87 -1.59
O 1.88 -0.03 -2.45
H -2.93 -1.59 -1.04
H -2.34 0.03 -1.69
H -2.02 -2.58 0.81
H -1.43 -1.47 2.05
H -0.29 -2.31 1.01
H -1.59 1.95 -0.78
H 0.10 2.40 -0.55
H 0.60 -0.44 1.77
H 2.52 1.01 1.73
H 1.28 2.21 2.03
H 1.89 1.97 0.40
H 2.53 -0.99 -0.81
H 0.92 -1.56 -1.57
H -0.34 1.26 -1.82

Bond lengths, start to saddle to product (Å; atoms in order): C6–C8 1.53, 1.87, 3.22; O9–H23 0.96, 1.39, 2.64; C5–H23 2.88, 1.26, 1.09